Substituent effects on [R]CS(=O)(=O)Cl with phosphine, computed (gas phase, electronic energies; relative to separate molecules; closed-shell steps only; lowest routes found; from a machine-learned potential, ±0.6 kcal/mol)

R = difluoromethyl: O=S(=O)(Cl)CC(F)F.P → O=S(O)(CC(F)F)=[PH2]Cl

| R | barrier (kcal/mol) | reaction energy (kcal/mol) |
|---|---|---|
| 2-oxopropyl | 69 | 26 |
| allyl | 69 | 23 |
| phenoxy | 69 | 24 |
| aminomethyl | 69 | 26 |
| cyanomethyl | 70 | 24 |
| difluoromethyl | 70 | 24 |